Computed reactions, easiest found (gas phase, electronic energies; reactants and products apart; machine-learned potential)

Reactant: CCSCN=C1CC1
Product: C=NC(=C)CSCC
Reaction energy: -19.6 ± 0.6 kcal/mol
Barrier: 31.6 ± 0.6 kcal/mol

Reactant: CCSCN=C1CC1
Product: C=C(C)/N=C\SCC
Reaction energy: -26.6 ± 0.6 kcal/mol
Barrier: 52.6 ± 2.1 kcal/mol

Reactant: CCSCN=C1CC1
Product: C=NC1(SCC)CC1
Reaction energy: -12.2 ± 0.6 kcal/mol
Barrier: 52.6 ± 0.6 kcal/mol

Reactant: CCSCN=C1CC1
Product: C=NC1=CC1.CCS
Reaction energy: 37.3 ± 0.6 kcal/mol
Barrier: 60.2 ± 0.6 kcal/mol

* * *

Reactant: CC(C)(C)C(C)([SiH3])Cl
Product: CC([SiH2]Cl)C(C)(C)C
Reaction energy: -36.9 ± 0.6 kcal/mol
Barrier: 40.9 ± 0.6 kcal/mol

Reactant: CC(C)(C)C(C)([SiH3])Cl
Product: C=C([SiH3])C(C)(C)C.Cl
Reaction energy: 16.9 ± 0.6 kcal/mol
Barrier: 47.1 ± 0.6 kcal/mol

Reactant: CC(C)(C)C(C)([SiH3])Cl
Product: CC(C)(C)C([SiH3])CCl
Reaction energy: 2.6 ± 0.6 kcal/mol
Barrier: 65.2 ± 0.6 kcal/mol

Reactant: CC(C)(C)C(C)([SiH3])Cl
Product: C=C(C)C.CC([SiH3])Cl
Reaction energy: 21.7 ± 0.6 kcal/mol
Barrier: 97.9 ± 0.6 kcal/mol

* * *

Reactant: CSC(=N)Br.N#CNN=C=O
Product: CSC(=N)Br.N=C=NN=C=O
Reaction energy: 1.0 ± 0.8 kcal/mol
Barrier: 27.8 ± 0.8 kcal/mol

Reactant: CSC(=N)Br.N#CNN=C=O
Product: Br.CSC(=N)N(C#N)N=C=O
Reaction energy: -1.6 ± 0.8 kcal/mol
Barrier: 30.6 ± 0.8 kcal/mol

Reactant: CSC(=N)Br.N#CNN=C=O
Product: CS/C(Br)=N/C(=N)NN=C=O
Reaction energy: -27.2 ± 0.8 kcal/mol
Barrier: 46.8 ± 0.8 kcal/mol

* * *

Reactant: CO[C@]12C=C(S)CC[C@H]1C2=N
Product: COC1=C[C@H](S)CC[C@H]1C#N
Reaction energy: -41.4 ± 0.8 kcal/mol
Barrier: 33.0 ± 0.8 kcal/mol

Reactant: CO[C@]12C=C(S)CC[C@H]1C2=N
Product: COC1=CCCC(S)=C1.[C-]#[NH+]
Reaction energy: -1.1 ± 0.8 kcal/mol
Barrier: 37.6 ± 0.8 kcal/mol

Reactant: CO[C@]12C=C(S)CC[C@H]1C2=N
Product: COC1=CC(S)CC=CC1=N
Reaction energy: -19.8 ± 0.8 kcal/mol
Barrier: 41.2 ± 0.8 kcal/mol

Reactant: CO[C@]12C=C(S)CC[C@H]1C2=N
Product: COC1(C#N)C=C(S)CCC1
Reaction energy: -37.8 ± 0.8 kcal/mol
Barrier: 76.1 ± 0.8 kcal/mol